[1,5] hydrogen shift: 10 computed examples (gas phase, electronic energies; closed-shell steps only; from a machine-learned potential, ±3 kJ/mol)

barrier, reaction energy in kJ/mol
Cc1c[nH]nc1Cl>>CC1=C(Cl)N=NC1  225  106
BC(=C)C(=C=CF)OC#N>>B/C(C)=C(/C#CF)OC#N  208  57
C=C(/C=N/C)N=C(C)C>>C=C(C)/N=C(C)/C=N/C  169  0
C=C(Cl)/C=C(/C)OC>>C=C(/C=C(\C)Cl)OC  268  -18
CC(=C=O)/C(N)=C/CN>>C/C(C=O)=C(N)\C=C\N  329  -70
CC1CSC(=C=S)C(CS)=N1>>CC1=NC(CS)=C(C=S)SC1  248  -44
C#CC1=C(N)O[C@H](C)[C@@H](S)C1>>C=C=C1C[C@H](S)[C@@H](C)OC1=N  184  6
CC1NC(=O)C2=C1C2>>CC1=C2CC2=C(O)N1  429  47
C=C(CN)/C(N)=N\N>>C/C(CN)=C(/N)N=N  145  8
N/C=C(/P)C(N)=O>>N=C/C(P)=C(/N)O  45  43